Calculated start, saddle point and product (electronic energies, gas phase; ±0.5 kcal/mol)

O/C=C(\F)NCS → C=S.N=C(F)CO

13
reactant, positions in Å
O -0.344 1.018 2.617
C -0.406 0.963 1.250
C 0.562 0.393 0.534
F 1.542 -0.293 1.140
N 0.729 0.462 -0.843
C 0.556 -0.784 -1.562
S -1.157 -1.410 -1.667
H -1.223 1.192 2.954
H -1.220 1.460 0.744
H 0.186 1.212 -1.241
H 0.871 -0.645 -2.592
H 1.187 -1.539 -1.104
H -1.296 -1.643 -0.357

13
transition state, 33 kcal/mol above the reactant
O -0.719 0.564 2.384
C -0.619 0.677 1.007
C 0.688 0.479 0.464
F 1.498 -0.312 1.127
N 0.885 0.540 -0.836
C 0.636 -0.878 -1.553
S -1.029 -1.362 -1.278
H -1.638 0.413 2.611
H -1.136 1.532 0.569
H 0.228 1.185 -1.262
H 0.861 -0.656 -2.588
H 1.387 -1.534 -1.124
H -1.054 -0.263 0.352

13
product, 8 kcal/mol relative to the reactant
O -0.867 0.756 2.580
C -0.914 0.760 1.171
C 0.442 0.535 0.566
F 0.990 -0.590 1.058
N 1.102 1.173 -0.283
C 0.636 -1.463 -2.319
S -0.928 -1.528 -1.938
H -0.560 -0.107 2.867
H -1.285 1.735 0.868
H 0.592 2.004 -0.567
H 1.047 -2.091 -3.103
H 1.318 -0.791 -1.807
H -1.584 -0.009 0.780

Bond lengths, start to saddle to product (Å; atoms in order): N5–C6 1.45, 1.61, 3.36; S7–H13 1.34, 1.97, 3.18; C2–H13 3.19, 1.23, 1.09